Calculated reaction energies (gas phase, no zero-point energy; reactants and products apart; closed-shell steps only; ±0.03 eV)

ClOC1CO1.N#CC1(O)CC1

| product | reaction energy (eV) | kind |
|---|---|---|
| N#CC(=O)CCCC(O)OCl | -2.50 |  |


C[C@H]1B[C@]1(C)F.[C-]#[N+]/C=C/O

| product | reaction energy (eV) | kind |
|---|---|---|
| F.[C-]#[N+]C(B/C(C)=C/C)C=O | -2.12 |  |